Calculated reactions, lowest barriers found (gas phase, no zero-point energy; products apart; closed-shell steps only; ±0.7 kcal/mol)

reaction, barrier, reaction energy (kcal/mol)
C=C(S)O/C(C)=C(/C)CN -> C=C=S.CC(=O)C(C)CN | 33 | 5
C=C(S)O/C(C)=C(/C)CN -> C/C(O)=C(\C)CN.C=C=S | 40 | 12
C=C(S)O/C(C)=C(/C)CN -> C=CS.CC(=O)/C(C)=C/N | 57 | -5
C=C(S)O/C(C)=C(/C)CN -> C=C=C(C)CN.CC(=O)S | 57 | 11
C=C(S)O/C(C)=C(/C)CN -> C#CS.CC(=O)C(C)CN | 59 | 20
C=C(S)O/C(C)=C(/C)CN -> C/C(CN)=C(\C)CC(=O)S | 64 | -24
C[C@@]1(Cl)CC[C@@H]1OC#N -> CC1(Cl)C=CC1.N=C=O | 39 | -4
C[C@@]1(Cl)CC[C@@H]1OC#N -> CC1=CCC1OC#N.Cl | 62 | 20
C[C@@]1(Cl)CC[C@@H]1OC#N -> CC1(Cl)C=CC1.N#CO | 62 | 21
C[C@@]1(Cl)CC[C@@H]1OC#N -> C=C1CCC1OC#N.Cl | 65 | 22
C=C1C(=O)CS[Si]1(N)N(C)N -> C=C1C(O)=CS[Si]1(N)N(C)N | 69 | 7
C=C1C(=O)CS[Si]1(N)N(C)N -> C=N[Si]1(N)SCC(=O)C1=C.N | 75 | -6
C=C1C(=O)CS[Si]1(N)N(C)N -> CN(N)[Si@@]12N[C@]1(C)C(=O)CS2 | 86 | 31
C=C(O)/C=C(\O)CO -> C/C(O)=C\C(=O)CO | 22 | -11
C=C(O)/C=C(\O)CO -> OCC1(O)C=C(O)C1 | 55 | 14
C=C(O)/C=C(\O)CO -> OCC(O)C1=C(O)C1 | 77 | 44
C=C(O)/C=C(\O)CO -> C#C/C=C(\O)CO.O | 85 | 31
C=C(O)/C=C(\O)CO -> C=C=C=C(O)CO.O | 88 | 44